Calculated reaction energies (gas phase, electronic energies; reactants and products apart; ±0.5 kcal/mol)

product, reaction energy (kcal/mol)

# BO.FCOC(F)(F)F
F[BH2-][OH+]COC(F)(F)F	-10.0
COC(F)(F)F.OBF	-52.8
CF.OBOC(F)(F)F	-43.2
FCOC(F)F.OBF	-44.8
BOCOC(F)(F)F.F	-0.5
FC(F)F.OBOCF	-39.8


# BO.O=CCF
OBOCCF	-57.0
CC=O.OBF	-60.5


# BO.O=C(O)CF
OBOC(O)CF	-38.1
OC1(CF)O[BH2-][OH+]1	14.6
O=CCF.OBO	-26.6
BOC(O)(O)CF	0.8
BOC(=O)CF.O	7.5